Easiest reactions found, calculated (electronic energies, gas phase; products apart; from a machine-learned potential)

**C=C[C@@H]([SiH3])S/C=C\[C@H]1CO1**

| product | barrier (kJ/mol) | reaction energy (kJ/mol) |
|---|---|---|
| [SiH3]/C=C/C[C@H](C=S)[C@H]1CO1 | 122 ± 3 | -7 ± 3 |

* * *

**C=CC(C)S/C=C/C1CCC1**

| product | barrier (kJ/mol) | reaction energy (kJ/mol) |
|---|---|---|
| C/C=C/C.S=C=CC1CCC1 | 191 ± 3 | 90 ± 3 |
| C=C[C@@H](C)S[C@H]1[C@@H]2CCC[C@@H]21 | 300 ± 9 | -57 ± 3 |

* * *

**C=CCS/C=C/C(C)C**

| product | barrier (kJ/mol) | reaction energy (kJ/mol) |
|---|---|---|
| C=CCC(C=S)C(C)C | 111 ± 3 | -2 ± 3 |
| C=CC.CC(C)C=C=S | 209 ± 3 | 90 ± 3 |
| CC(C)CC1C=CCS1 | 405 ± 3 | -87 ± 3 |

* * *

**C=CCS/C=C/c1ccc(Cl)cc1**

| product | barrier (kJ/mol) | reaction energy (kJ/mol) |
|---|---|---|
| C=CCC(C=S)c1ccc(Cl)cc1 | 133 ± 4 | 11 ± 4 |
| C=C=C.S=CCc1ccc(Cl)cc1 | 266 ± 4 | 156 ± 4 |

* * *

**C=C[C@@H](S/C=C\[C@H]1CO1)C(F)(F)F**

| product | barrier (kJ/mol) | reaction energy (kJ/mol) |
|---|---|---|
| FC(F)(F)/C=C/C[C@H](C=S)[C@H]1CO1 | 114 ± 4 | -14 ± 4 |
| C=CC(S/C=C\C(C)=O)C(F)(F)F | 271 ± 9 | -129 ± 4 |
| C=CC(SC=C=CCO)C(F)(F)F | 300 ± 4 | 7 ± 4 |
| C=CC(S/C=C\C1CO1)=C(F)F.F | 313 ± 4 | 107 ± 4 |

* * *

**C=CSC(C)C=C**

| product | barrier (kJ/mol) | reaction energy (kJ/mol) |
|---|---|---|
| C/C=C/CCC=S | 98 ± 2 | -12 ± 2 |
| C/C=C/C.C=C=S | 185 ± 2 | 84 ± 2 |
| C=CC=C.CC=S | 191 ± 2 | 78 ± 2 |
| C=C=CC.CC=S | 248 ± 2 | 131 ± 2 |